Calculated reactions, lowest barriers found (electronic energies, gas phase; reactants and products apart; closed-shell steps only; from a machine-learned potential)

{
 "reactant": "C#CN(C)C(O)SC",
 "reactions_kcal_mol": [
  {
   "product": "C=C=NC.CSC=O",
   "barrier": 33,
   "reaction_energy": -11,
   "error": 1
  },
  {
   "product": "C#CN(C)C=O.CS",
   "barrier": 35,
   "reaction_energy": -1,
   "error": 1,
   "type": "loss of methanethiol"
  },
  {
   "product": "C#CNC.CSC=O",
   "barrier": 42,
   "reaction_energy": 5,
   "error": 1
  },
  {
   "product": "CN1[C]CCSC1O",
   "barrier": 57,
   "reaction_energy": -3,
   "error": 1
  }
 ]
}

{
 "reactant": "O=NC(=S)CO.OC1=NN1",
 "reactions_kcal_mol": [
  {
   "product": "O=NC(S)(CO)N1N=C1O",
   "barrier": -3,
   "reaction_energy": -24,
   "error": 1,
   "type": "addition"
  },
  {
   "product": "N=C(O)N1SC1(CO)N=O",
   "barrier": 1,
   "reaction_energy": -60,
   "error": 1
  }
 ]
}

{
 "reactant": "C/C(N)=C1\\CNOC1=S",
 "reactions_kcal_mol": [
  {
   "product": "CC(=N)C1=C(S)ONC1",
   "barrier": 16,
   "reaction_energy": 16,
   "error": 1,
   "type": "[1,5] hydrogen shift"
  },
  {
   "product": "C/C(N)=C(/C#[S+])CN[O-]",
   "barrier": 61,
   "reaction_energy": 55,
   "error": 2,
   "type": "ring opening"
  },
  {
   "product": "CC(=N)C(=C=S)CNO",
   "barrier": 79,
   "reaction_energy": 29,
   "error": 1
  },
  {
   "product": "C/C(N)=C1\\CN2OC12S",
   "barrier": 87,
   "reaction_energy": 44,
   "error": 1
  }
 ]
}

{
 "reactant": "CC(O)=C1COC(=O)OC1",
 "reactions_kcal_mol": [
  {
   "product": "C=C(CO)C(C)=O.O=C=O",
   "barrier": 36,
   "reaction_energy": -14,
   "error": 1,
   "type": "loss of carbon dioxide"
  },
  {
   "product": "C=C1COC(=O)OC1(C)O",
   "barrier": 44,
   "reaction_energy": -5,
   "error": 1,
   "type": "[3,3] sigmatropic shift"
  },
  {
   "product": "C.O=C=C1COC(=O)OC1",
   "barrier": 91,
   "reaction_energy": 21,
   "error": 1,
   "type": "loss of methane"
  }
 ]
}

{
 "reactant": "CCC(C)C(N)=C(F)F",
 "reactions_kcal_mol": [
  {
   "product": "C/C=C(/N)C(F)F.C=C",
   "barrier": 56,
   "reaction_energy": 22,
   "error": 1,
   "type": "loss of ethylene"
  },
  {
   "product": "CCC(C)C(=N)C(F)F",
   "barrier": 61,
   "reaction_energy": -8,
   "error": 1,
   "type": "[1,3] hydrogen shift"
  },
  {
   "product": "C[C@@H]1[C@H](C)[C@@]1(N)C(F)F",
   "barrier": 73,
   "reaction_energy": -1,
   "error": 2
  },
  {
   "product": "CC[C@@H](C)[C@H]1NC1(F)F",
   "barrier": 84,
   "reaction_energy": 7,
   "error": 1
  },
  {
   "product": "C[C@@H]1C[C@]1(N)C(C)(F)F",
   "barrier": 100,
   "reaction_energy": -3,
   "error": 1
  }
 ]
}

{
 "reactant": "O=C=C(NP)C1=C=CO[C]1",
 "reactions_kcal_mol": [
  {
   "product": "O=C=C1N[PH2]=C2OC=C=C12",
   "barrier": 8,
   "reaction_energy": -32,
   "error": 2,
   "type": "ring closure (ring of 5)"
  },
  {
   "product": "O=C1C2=COC=C2/C1=N\\P",
   "barrier": 31,
   "reaction_energy": -89,
   "error": 2
  }
 ]
}

{
 "reactant": "CCN1CC(SN)=CN1C",
 "reactions_kcal_mol": [
  {
   "product": "C=N/C=C(\\CNCC)SN",
   "barrier": 63,
   "reaction_energy": -9,
   "error": 1
  },
  {
   "product": "CC[NH+]1C=C(SN)[CH-]N1C",
   "barrier": 78,
   "reaction_energy": 50,
   "error": 1,
   "type": "[1,2] hydrogen shift"
  }
 ]
}

{
 "reactant": "C#CC(=O)SC#CC=C",
 "reactions_kcal_mol": [
  {
   "product": "C=CC(=C=S)C=C=C=O",
   "barrier": 20,
   "reaction_energy": -15,
   "error": 1,
   "type": "[3,3] sigmatropic shift"
  },
  {
   "product": "C#CC(=O)CC=C=C=S",
   "barrier": 62,
   "reaction_energy": 1,
   "error": 1,
   "type": "[1,5] shift of a group"
  }
 ]
}

{
 "reactant": "COCC(N)(Cl)OC",
 "reactions_kcal_mol": [
  {
   "product": "COCC(=N)OC.Cl",
   "barrier": 16,
   "reaction_energy": 6,
   "error": 1,
   "type": "loss of hydrogen chloride"
  },
  {
   "product": "CO.COCC(=N)Cl",
   "barrier": 59,
   "reaction_energy": 17,
   "error": 1,
   "type": "loss of methanol"
  },
  {
   "product": "CO.CO/C=C(/N)Cl",
   "barrier": 72,
   "reaction_energy": 26,
   "error": 1,
   "type": "loss of methanol"
  },
  {
   "product": "COC.COC(=N)Cl",
   "barrier": 104,
   "reaction_energy": 15,
   "error": 1
  }
 ]
}

{
 "reactant": "C/N=C/C/C(C)=C(/F)NC",
 "reactions_kcal_mol": [
  {
   "product": "C/N=C(\\F)[C@@]1(C)C[C@H]1NC",
   "barrier": 21,
   "reaction_energy": 3,
   "error": 1
  },
  {
   "product": "CN=C=C(C)C/C=N/C.F",
   "barrier": 53,
   "reaction_energy": 21,
   "error": 1,
   "type": "loss of hydrogen fluoride"
  },
  {
   "product": "C/N=C(\\F)C(C)/C=C\\NC",
   "barrier": 59,
   "reaction_energy": -5,
   "error": 1
  },
  {
   "product": "CN/C=C/C(C)=C(/F)NC",
   "barrier": 67,
   "reaction_energy": 2,
   "error": 1,
   "type": "[1,3] hydrogen shift"
  }
 ]
}

{
 "reactant": "C=C1NC2=C1CC2C",
 "reactions_kcal_mol": [
  {
   "product": "C=C=C1CC(C)C1=N",
   "barrier": 26,
   "reaction_energy": -44,
   "error": 1,
   "type": "ring opening"
  },
  {
   "product": "C=C1N/C(=C\\C)C1=C",
   "barrier": 28,
   "reaction_energy": -49,
   "error": 1,
   "type": "ring opening"
  },
  {
   "product": "CC1=C2NC(C)=C2C1",
   "barrier": 57,
   "reaction_energy": 11,
   "error": 1,
   "type": "[1,5] hydrogen shift"
  },
  {
   "product": "C=C1N2[C@@H]3[C@@H](C)C[C@@]132",
   "barrier": 60,
   "reaction_energy": -6,
   "error": 1
  }
 ]
}

{
 "reactant": "C=C(C=O)C(=C)CCS",
 "reactions_kcal_mol": [
  {
   "product": "C=C1CCSC1(C)C=O",
   "barrier": 41,
   "reaction_energy": -18,
   "error": 2
  },
  {
   "product": "O=CC1=C(CCS)CC1",
   "barrier": 42,
   "reaction_energy": 4,
   "error": 1,
   "type": "ring closure (ring of 4)"
  },
  {
   "product": "C/C(C=O)=C1/CCSC1",
   "barrier": 49,
   "reaction_energy": -20,
   "error": 1
  },
  {
   "product": "C=C=C(C)CCS.[C-]#[O+]",
   "barrier": 55,
   "reaction_energy": 13,
   "error": 1,
   "type": "loss of carbon monoxide"
  },
  {
   "product": "C=C(C=O)C1CCSC1",
   "barrier": 59,
   "reaction_energy": -18,
   "error": 1
  },
  {
   "product": "C=C(C)C(=C)C=O.C=S",
   "barrier": 82,
   "reaction_energy": 25,
   "error": 1
  }
 ]
}